Loss of ethylene, calculated (gas phase, electronic energies; products apart; closed-shell steps only; machine-learned potential)

reaction energy, barrier in kcal/mol
CCCCC(C)CN → C=C.CCC(C)CN: +25 ± 1, 94 ± 2
CCOC(F)C#CCO → C=C.OCC#CC(O)F: +18 ± 1, 70 ± 1
CCN(O)C(=O)NO → C=C.O/N=C(\O)NO: +35 ± 1, 68 ± 1
C=C[C@H](O)OCO[C@@H](C)OC → C=C.COC(C)OCOC=O: +3 ± 1, 81 ± 1
CCO/C=C\C#CCN(C)O → C=C.CN(O)CC#C/C=C\O: +15 ± 1, 72 ± 1
CCC(=C=O)C#CCl → C=C.O=C=C=C=CCl: +30 ± 1, 62 ± 1